Calculated reactions (electronic energies, gas phase; relative to separate molecules; closed-shell steps only)

product, barrier (kJ/mol)

CC/C(NO)=C(/F)C(C)(C)O
C/C=C(\NO)C(F)C(C)(C)O	274 ± 3
CC[C@@]1([C@H](F)C(C)(C)O)NO1	326 ± 3
CC(C)(O)C(F)=C=N.CCO	452 ± 3

---

C=CNC(C)=S.CN1CBCC1
C=CNC(C)SB1CCN(C)C1	33 ± 4

---

C=C1C[C@@H](C)[C@@H](N)C=C1C
C=C1C[C@@H](C)[C@H]2N[C@H]2[C@@H]1C	339 ± 3
C=C1C[C@@H](C)[C@@H](N)CC1=C	354 ± 3
CC1=C[C@@H]2N[C@@]1(C)C[C@H]2C	377 ± 3
C=C(CCC)/C(C)=C\C=N	430 ± 3
C=C(C)C(=C)CC(C)C=N	450 ± 9

---

C=C1C[Si]1(C)Cl.CC1(CO)OP1
C[C@@]1(CO)OP1[C@@]1(C)C[Si@@]1(C)Cl	77 ± 4
C[C@@]1(CO)OP1C[C@@H]1C[Si@@]1(C)Cl	133 ± 4

---

CC[C@@]1(Cl)S[C@@]1(N)P
CCC(=S)C(=N)P.Cl	81 ± 2
CCC(S)(Cl)C(N)=P	118 ± 2
CC/C(Cl)=C(/N)SP	199 ± 9
C/C=C(\Cl)C(N)(P)S	243 ± 9
CC[C@@]1(Cl)SP[C@@H]1N	251 ± 2

---

C/C=C(\C)CF.C=CNC1CC1
C=C(CF)[C@@H](C)[C@@H](C)NC1CC1	173 ± 4

---

C=CC(N=C)(OC)OC
C=C/C(=N/C)OC.C=O	181 ± 3
C=N/C(=C\C)OC.C=O	195 ± 3
C=CC(=O)N=C.COC	310 ± 3

---

CCC#CC1C=CCC1
CC/C=C1/[C@H]2C=CC[C@@H]12	237 ± 2
CC=C=C1[C@H]2CCC[C@@H]12	256 ± 2
C#CCC.C1=CCC=C1	429 ± 2
C1#C[C@@H]2CC[C@H](CC1)C2	479 ± 2

---

C[C@@H](O)[C@@H](N)S.N/C=C\C#CO
C[C@@H](O[C@@H](N)C=C=CO)[C@@H](N)S	216 ± 4
C[C@@H](O[C@H](C#CO)CN)[C@@H](N)S	282 ± 4

---

CN[C@@]1(Cl)SCC[C@@H]1O
C/[NH+]=C1\SCCC1O.[Cl-]	77 ± 3
C/N=C(\Cl)C(O)CCS	215 ± 3
CN/C(Cl)=C(\O)CCS	266 ± 3
C=C[C@H](O)[C@@](S)(Cl)NC	351 ± 9
CCSC(Cl)(C=O)NC	408 ± 3

---

C1=CCCC1.N=C1CCN1O
ON1CC=C1NC1CCCC1	173 ± 3
N=C1CCN1OC1CCCC1	181 ± 3
N[C@@]1([C@@H]2C=CCC2)CCN1O	196 ± 3
N=C1CC[C@@H]2CCC[C@@H]2N1O	217 ± 9
ON1CC/C1=N\C1CCCC1	320 ± 3
N=C1C(C2CCCC2)CN1O	357 ± 3
N=C1CC(C2CCCC2)N1O	370 ± 3

---

C=NOCO.CO/C(F)=N/O
COC(F)(CNOCO)N=O	145 ± 3
COC(F)(N=O)N(C)OCO	191 ± 3
C=NOCO/C(=N\O)OC.F	227 ± 3